Calculated relative energies of isomers, kcal/mol (gas phase, electronic energies; best shapes found; ±0.6 kcal/mol)

C=C(C#CC)OC(Cl)Cl < C/C=C/C#COC(Cl)Cl < CC1=C([C]OC(Cl)Cl)C1
0.0, 13.6, 61.1